Calculated relative energies of isomers, kcal/mol (gas phase, electronic energies; best shapes found; ±0.5 kcal/mol)

CC1=C(C)OBC1  0.0
C=C1OBCC1C  4.3
BOC(=C)C(=C)C  29.6
BOC1=C(C)CC1  36.3

CC(=N)[C@@](C)(N)[C@H](C)N  0.0
C=C(N)[C@@](C)(N)[C@H](C)N  2.1
C[C@@H]1N[C@](C)(N)[C@@]1(C)N  7.8